Calculated reaction energies (electronic energies, gas phase; products apart; ±0.6 kcal/mol)

CC(C)(O)O[CH:1]([OH:2])[SH:3] → CC(C)(O)O[CH:1]=[O:2].[SH2:3] (loss of hydrogen sulfide): broken C1–S3, O2–H4; formed S3–H4; reaction energy -5.0 kcal/mol

C[C:1](C)([OH:2])[O:3][CH:4](S)[OH:5] → C[C:1](C)=[O:3].S[CH:4]=[O:5].[OH2:2] (fragmentation): broken C1–O2, O3–C4, O5–H6; formed O2–H6; reaction energy 11.9 kcal/mol

CC(C)(O)O[CH:1]([OH:2])[SH:3] → CC(C)(O)O[CH:1]=[S:3].[OH2:2] (loss of water): broken C1–O2, S3–H4; formed O2–H4; reaction energy 4.1 kcal/mol

CC(C)(O)[O:1][CH:2](O)[SH:3] → CC(C)(O)[OH:1].O[CH:2]=[S:3] (fragmentation): broken O1–C2, S3–H4; formed O1–H4; reaction energy 4.5 kcal/mol

C[C:1](C)([OH:2])[O:3]C(O)S → C[C:1](C)=[O:2].OC(S)[OH:3] (loss of acetone): broken C1–O3, O2–H4; formed O3–H4; reaction energy 9.1 kcal/mol

CC(C)(O)[O:1][CH:2](S)[OH:3] → CC(C)(O)[OH:1].S[CH:2]=[O:3] (fragmentation): broken O1–C2, O3–H4; formed O1–H4; reaction energy 3.5 kcal/mol